Calculated reaction path (electronic energies, gas phase; ±3 kJ/mol)

C/C=C\C(=O)ON=C=O → C=C/C=C(\O)ON=C=O ([1,5] hydrogen shift)

14
reactant, positions in Å
C -0.40 0.59 -2.42
C 0.72 0.84 -1.47
C 0.80 0.50 -0.17
C -0.25 -0.20 0.57
O -1.33 -0.58 0.21
O 0.22 -0.39 1.86
N -0.75 -1.05 2.64
C -0.39 -1.36 3.78
O -0.23 -1.72 4.87
H -0.78 1.54 -2.79
H -0.03 0.04 -3.28
H -1.22 0.04 -1.96
H 1.57 1.37 -1.88
H 1.69 0.76 0.39

14
transition state, 178 kJ/mol above the reactant
C -0.90 1.03 -1.95
C -0.07 1.67 -1.02
C 0.20 1.16 0.25
C -0.01 -0.21 0.42
O -0.56 -0.96 -0.44
O 0.58 -0.75 1.52
N 0.31 -2.13 1.60
C 0.83 -2.70 2.57
O 1.23 -3.40 3.40
H -0.87 1.38 -2.97
H -1.89 0.71 -1.63
H -0.61 -0.27 -1.42
H 0.51 2.53 -1.33
H 0.83 1.68 0.95

14
product, 105 kJ/mol relative to the reactant
C -1.02 1.33 -1.97
C -0.02 1.68 -1.15
C 0.32 1.02 0.11
C 0.33 -0.31 0.27
O -0.01 -1.25 -0.62
O 0.85 -0.84 1.41
N -0.05 -1.82 1.93
C 0.42 -2.53 2.83
O 0.70 -3.26 3.68
H -1.19 1.86 -2.90
H -1.74 0.56 -1.71
H -0.28 -0.80 -1.44
H 0.60 2.52 -1.42
H 0.68 1.60 0.94

Bond lengths, start to saddle to product (Å; atoms in order): C1-H12 1.08, 1.44, 2.33; O5-H12 2.27, 1.20, 0.97